Easiest reactions found, calculated (gas phase, electronic energies; relative to separate molecules; ±0.04 eV)

Reactions of N=NC1(N)CN1.NB/C(N)=C\S

| product | reaction energy (eV) | barrier (eV) |
|---|---|---|
| NB[C@](N)(C=S)NN[C@]1(N)CN1 | -0.45 | 0.67 |